Calculated reaction path (gas phase, electronic energies; machine-learned potential, ±0.7 kcal/mol)

C=C(C(=O)CCl)N(C)C → CC(/C([O-])=C\Cl)=[N+](C)C ([1,4] hydrogen shift)

Reactant (Å):
C -1.7 -0.2 -0.5
C -0.5 0.1 0.1
C -0.3 -0.1 1.5
O 0.3 0.6 2.2
C -1.0 -1.3 2.2
Cl -0.2 -2.8 1.6
N 0.5 0.8 -0.5
C 0.3 1.2 -1.9
C 1.9 0.3 -0.3
H -1.9 0.0 -1.6
H -2.5 -0.6 0.0
H -0.9 -1.2 3.2
H -2.1 -1.3 1.9
H 1.2 1.8 -2.3
H -0.6 1.8 -2.0
H 0.2 0.3 -2.6
H 2.1 -0.6 -0.9
H 2.6 1.1 -0.6
H 2.0 0.2 0.8

Transition state (Å), 53.8 kcal/mol above it:
C -1.8 -0.1 -0.1
C -0.5 0.2 0.2
C -0.2 -0.1 1.7
O 0.3 0.7 2.4
C -0.9 -1.3 2.0
Cl -0.3 -2.7 1.2
N 0.5 0.5 -0.6
C 0.3 0.8 -2.0
C 1.9 0.4 -0.2
H -2.0 -0.3 -1.2
H -2.5 0.5 0.4
H -1.0 -1.5 3.1
H -1.9 -1.0 0.9
H 1.0 1.6 -2.3
H -0.7 1.3 -2.1
H 0.4 -0.1 -2.6
H 2.4 -0.4 -0.8
H 2.4 1.4 -0.4
H 2.0 0.3 0.9

Product (Å), at 21.3 kcal/mol:
C -2.0 0.1 -0.2
C -0.6 0.1 0.2
C -0.4 -0.0 1.7
O -0.4 1.2 2.1
C -0.2 -1.2 2.3
Cl -0.2 -2.7 1.3
N 0.5 0.3 -0.6
C 0.4 0.7 -1.9
C 1.8 0.1 -0.1
H -2.1 0.1 -1.3
H -2.4 1.1 0.1
H -0.1 -1.4 3.4
H -2.5 -0.7 0.2
H 1.2 1.4 -2.1
H -0.6 1.2 -2.1
H 0.5 -0.2 -2.6
H 2.4 -0.5 -0.8
H 2.3 1.1 -0.0
H 1.8 -0.4 0.9

Changing bonds at start, saddle and product (Å; atoms numbered as listed): C5–H13 1.08, 1.51, 3.14; C1–H13 2.74, 1.34, 1.09


C/C(=C(/O)CCO)N(C)C → C=C(O)C(C)N(C)C.C=O (loss of formaldehyde)

Reactant (Å):
C -1.5 0.5 0.8
C -0.1 -0.0 0.4
C 0.1 -1.0 -0.5
O 1.4 -1.4 -0.7
C -0.8 -1.6 -1.5
C -0.7 -0.9 -2.9
O -1.1 0.4 -2.8
N 1.0 0.4 1.2
C 0.9 0.2 2.6
C 1.4 1.8 0.9
H -1.8 0.2 1.8
H -1.5 1.6 0.8
H -2.2 0.2 0.1
H 1.9 -0.9 -0.1
H -0.6 -2.6 -1.6
H -1.9 -1.5 -1.1
H -1.4 -1.4 -3.6
H 0.3 -1.0 -3.2
H -0.6 0.9 -2.1
H 0.1 0.8 3.1
H 1.9 0.4 3.1
H 0.7 -0.9 2.8
H 2.3 2.0 1.4
H 0.6 2.5 1.3
H 1.5 1.9 -0.2

Transition state (Å), 40.0 kcal/mol above it:
C -1.6 0.4 0.8
C -0.2 0.1 0.2
C 0.1 -1.3 -0.4
O 1.3 -1.7 -0.3
C -0.8 -1.8 -1.3
C -0.6 -0.7 -2.7
O -0.6 0.5 -2.4
N 1.0 0.6 0.9
C 0.9 0.4 2.3
C 1.2 2.0 0.5
H -1.7 -0.2 1.7
H -1.6 1.4 1.0
H -2.3 0.1 0.1
H 1.8 -0.9 0.1
H -0.5 -2.8 -1.6
H -1.9 -1.7 -1.0
H -1.4 -1.1 -3.3
H 0.4 -1.1 -3.1
H -0.3 0.5 -1.0
H 0.1 1.0 2.8
H 1.9 0.7 2.7
H 0.7 -0.6 2.5
H 2.2 2.3 1.0
H 0.5 2.6 0.9
H 1.3 2.1 -0.6

Product (Å), at 17.1 kcal/mol:
C -1.6 0.5 0.6
C -0.2 0.3 0.0
C 0.0 -1.2 -0.4
O 1.3 -1.5 -0.6
C -0.9 -2.1 -0.5
C -0.4 -0.7 -3.4
O -0.5 0.5 -3.3
N 1.0 0.7 0.9
C 0.9 0.2 2.2
C 1.2 2.1 0.8
H -1.8 -0.1 1.5
H -1.6 1.6 0.9
H -2.3 0.4 -0.1
H 1.8 -0.7 -0.2
H -0.6 -3.1 -0.8
H -1.9 -1.9 -0.3
H -1.3 -1.3 -3.7
H 0.5 -1.3 -3.2
H -0.1 0.8 -0.9
H 0.1 0.7 2.8
H 1.8 0.3 2.7
H 0.7 -0.9 2.2
H 2.1 2.3 1.4
H 0.4 2.7 1.3
H 1.3 2.4 -0.2

Bond lengths, start to saddle to product (Å; atoms in order): C5–C6 1.53, 1.82, 3.23; O7–H19 0.96, 1.47, 2.43; C2–H19 2.76, 1.21, 1.09